Computed reactions and their energies (gas phase, electronic energies; products apart; from a machine-learned potential, ±0.6 kcal/mol)

{
  "reactant": "CC(Cl)=C=C1CCC1",
  "reactions_kcal_mol": [
    {
      "product": "CC#CC1=CCC1.Cl",
      "reaction_energy": 15,
      "type": "loss of hydrogen chloride"
    },
    {
      "product": "C=C=C=C1CCC1.Cl",
      "reaction_energy": 26,
      "type": "loss of hydrogen chloride"
    }
  ]
}